[1,3] shift of a group: 4 computed examples (gas phase, electronic energies; closed-shell steps only; machine-learned potential, ±0.8 kcal/mol)

reaction energy in kcal/mol
CN(CCCO)[N+](=O)[O-] → CO/[N+]([O-])=N/CCCO: 13.5
CN(CCc1ccccc1)[N+](=O)[O-] → CO/[N+]([O-])=N/CCc1ccccc1: 14.3
CN1C(=O)C1(F)Br → C/N=C1\OC1(F)Br: 9.5
CN(Cc1ccc(F)cc1)[N+](=O)[O-] → C/N=[N+](\[O-])OCc1ccc(F)cc1: 11.3